Calculated reactions (gas phase, electronic energies; relative to separate molecules; closed-shell steps only; from a machine-learned potential, ±2 kJ/mol)

O[C:1](CBr)=[O:2].O[NH2:3] → O[C:1](CBr)([OH:2])[NH:3]O (addition): broken N3–H4; formed C1–N3, O2–H4; barrier 140 kJ/mol

N[OH:3].O[C:1](CBr)=[O:2] → N[O:3][C:1](O)(CBr)[OH:2] (addition): broken O3–H4; formed C1–O3, O2–H4; barrier 150 kJ/mol

N[OH:3].O=[C:1](CBr)[OH:2] → N[O:3][C:1](=O)CBr.[OH2:2] (exchange): broken C1–O2, O3–H4; formed C1–O3, O2–H4; barrier 184 kJ/mol

ClC[CH2:1][Br:2].O[NH2:3] → O[NH2+:3][CH2:1]CCl.[Br-:2] (substitution at carbon): broken C1–Br2; formed C1–N3; barrier 214 kJ/mol

ClC[CH2:1][Br:2].N[OH:3] → N[O:3][CH2:1]CCl.[BrH:2] (exchange): broken C1–Br2, O3–H4; formed C1–O3, Br2–H4; barrier 235 kJ/mol